Computed reactions and their energies (electronic energies, gas phase; closed-shell steps only; machine-learned potential)

CS(=O)([CH2:1]c1ccncc1)=[O:2]>>CS(=O)(=[CH:1]c1ccncc1)[OH:2]
broken C1-H3; formed O2-H3
ΔE = 172 ± 3 kJ/mol

O=S(Cc1ccncc1)([CH3:1])=[O:2]>>O=S(Cc1ccncc1)(=[CH2:1])[OH:2]
broken C1-H3; formed O2-H3
ΔE = 193 ± 3 kJ/mol

* * *

C=CC#CC1=[C:1]2[C@H]([CH3:2])[C@H:3]12>>C=CC#CC1=[CH:3][C@@H]2[C@H:1]1[CH2:2]2
broken C1-C3, C2-H4; formed C1-C2, C1-H4
ΔE = -125 ± 2 kJ/mol